Calculated reactions (gas phase, electronic energies; relative to separate molecules; ±0.8 kcal/mol)

reactant: C[c:1]1o[cH:2]cc1F.OC1[BH2-][SH+:3]1
product: C[C:1]1([S+:3]2[BH2-]C2O)O[CH2:2]C=C1F
bonds: broken S3–H4; formed C1–S3, C2–H4
reaction energy: -6 kcal/mol
barrier: 27 kcal/mol

reactant: C[c:1]1o[cH:2]cc1F.OC1[SH+][BH2-:3]1
product: C[C:1]1([BH-:3]2[SH+]C2O)O[CH2:2]C=C1F
bonds: broken B3–H4; formed C1–B3, C2–H4
reaction energy: -17 kcal/mol
barrier: 31 kcal/mol

reactant: C[c:1]1o[cH:2]cc1F.O[CH:3]1[BH2-][SH+]1
product: C[C:1]1([C:3]2(O)[BH2-][SH+]2)O[CH2:2]C=C1F
bonds: broken C3–H4; formed C1–C3, C2–H4
reaction energy: -10 kcal/mol
barrier: 49 kcal/mol

* * *

reactant: CSCC(=[CH2:1])[NH2:2].C[C@]12OC[C@H:3]1[O:4]2
product: CSCC([CH2:1][C@@H:3]1CO[C@]1(C)[OH:4])=[NH:2]
bonds: broken N2–H5, C3–O4; formed C1–C3, H5–O4
reaction energy: -48 kcal/mol
barrier: 40 kcal/mol

reactant: CSCC(N)=[CH2:1].C[C@@:2]12O[C@@H]1C[O:3]2
product: CSC/C(N)=[CH:1]\[C@:2]1(C)O[C@@H]1C[OH:3]
bonds: broken C1–H4, C2–O3; formed C1–C2, H4–O3
reaction energy: -35 kcal/mol
barrier: 61 kcal/mol